Lowest calculated barriers found (gas phase, no zero-point energy; relative to the pair in contact; closed-shell steps only; machine-learned potential, ±0.6 kcal/mol)

From C[NH+](C)/C=C/CN.N
- CN(C)C([NH3+])CCN: ΔE = -14.4 kcal/mol, activation energy 71.6 kcal/mol  (addition)